Lowest calculated barriers found (gas phase, no zero-point energy; products apart)

reaction, barrier, reaction energy (kcal/mol)
CCNC(=N)CBr >> CC/N=C(/N)CBr  51.1 ± 0.5  2.5 ± 0.5
CCNC(=N)CBr >> C=C.N=C(N)CBr  56.7 ± 0.5  21.6 ± 0.5
CCNC(=N)CBr >> CCN/C(N)=C\Br  58.2 ± 0.5  9.7 ± 0.5
CCNC(=N)CBr >> CC[NH2+]/C([NH-])=C\Br  71.2 ± 0.5  45.1 ± 0.5
CCNC(=N)CBr >> CBr.CCNC#N  90.5 ± 2.1  19.0 ± 0.5
CCNC(=N)CBr >> CBr.CCN=C=N  93.0 ± 0.5  22.9 ± 0.5